Lowest calculated barriers found (gas phase, no zero-point energy; relative to separate molecules; products apart, ions in contact; machine-learned potential)

**Br.COC=N**

| product | barrier (kJ/mol) | reaction energy (kJ/mol) | kind |
|---|---|---|---|
| CO.N=CBr | 145 ± 1 | 37 ± 2 |  |

---

**CC1(CCCl)CN1**

| product | barrier (kJ/mol) | reaction energy (kJ/mol) | kind |
|---|---|---|---|
| CC12CC[NH+]1C2.[Cl-] | 186 ± 2 | 180 ± 2 | loss of chloride |
| C=CC1(C)CN1.Cl | 256 ± 2 | 80 ± 2 | loss of hydrogen chloride |
| C/N=C(\C)CCCl | 283 ± 2 | -48 ± 2 |  |
| CC1=NC1.CCCl | 441 ± 2 | 113 ± 2 |  |

---

**C=C(O)NC(=O)O**

| product | barrier (kJ/mol) | reaction energy (kJ/mol) | kind |
|---|---|---|---|
| C=C=O.N=C(O)O | 139 ± 2 | 143 ± 2 | loss of ketene |
| C=C(N)O.O=C=O | 207 ± 2 | 12 ± 2 | loss of carbon dioxide |
| CC(=O)NC(=O)O | 220 ± 2 | -77 ± 2 | [1,3] hydrogen shift |
| C=C(O)N=C(O)O | 229 ± 2 | 74 ± 2 | [1,3] hydrogen shift |
| C=C1NC(O)(O)O1 | 238 ± 2 | 140 ± 2 |  |
| C=C=O.NC(=O)O | 239 ± 2 | 65 ± 2 | loss of ketene |
| C=C(O)N=C=O.O | 253 ± 2 | 105 ± 2 | loss of water |
| C=C([OH2+])/N=C(\[O-])O | 259 ± 2 | 249 ± 2 | [1,3] hydrogen shift |

---

**C=NN(O)CC.CC(O)(Br)CO**

| product | barrier (kJ/mol) | reaction energy (kJ/mol) | kind |
|---|---|---|---|
| C=N[NH+](O)CC.CC(=O)CO.[Br-] | 28 ± 4 | -53 ± 4 | loss of bromide |